Calculated reactions and barriers (gas phase, electronic energies; products apart; closed-shell steps only; ±0.7 kcal/mol)

CC([CH2:1][C:2](=O)/N=[CH:3]\C#N)=[CH2:4] → CC(=[CH2:1])[CH2:4][CH:3](C#N)N=[C:2]=O ([3,3] sigmatropic shift): broken C1–C2; formed C3–C4; Ea = 23 kcal/mol, ΔE -14 kcal/mol

C=C(CC(=O)/[N:1]=[CH:2]\C#N)[CH3:3] → C=C1CC(=O)[NH:1][CH:2](C#N)[CH2:3]1 (rearrangement): broken C3–H4; formed N1–H4, C2–C3; Ea = 93 kcal/mol, ΔE -27 kcal/mol

C(=N\C([CH2:1]C[NH2:3])=[O:2])/C1CC1 → C(=N\C(=[CH:1]\C[NH2:3])[OH:2])/C1CC1 (rearrangement): broken C1–H4, N3–H5; formed O2–H5, N3–H4; Ea = 51 kcal/mol, ΔE +10 kcal/mol

NCCC(/N=[CH:2]/C1C[CH2:3]1)=[O:1] → NCC/C(=N/[C@H:2]1[C@@H]2C[C@@H:3]21)[OH:1] (rearrangement): broken C3–H4; formed O1–H4, C2–C3; Ea = 53 kcal/mol, ΔE +30 kcal/mol

O=C(/N=C/C1CC1)[CH2:1][CH2:2][NH2:3] → O=C(/N=C/C1CC1)[CH3:1].[CH2:2]=[NH:3] (fragmentation): broken C1–C2, N3–H4; formed C1–H4; Ea = 104 kcal/mol, ΔE +23 kcal/mol

CS(=O)CC(/N=C\[CH2:2]Cl)=[O:1] → CS(=O)C/C(=N/C=[CH:2]/Cl)[OH:1] ([1,5] hydrogen shift): broken C2–H3; formed O1–H3; Ea = 35 kcal/mol, ΔE +8 kcal/mol

O=C(CS([CH3:3])=[O:4])/[N:1]=[CH:2]\CCl → O=C1C[S+]([CH2-:3])[O:4][CH:2](CCl)[NH:1]1 (rearrangement): broken C3–H5; formed N1–H5, C2–O4; Ea = 51 kcal/mol, ΔE +7 kcal/mol

O=C(CS([CH3:1])=[O:2])/N=C\CCl → O=C(C[S+]([CH2-:1])[OH:2])/N=C\CCl ([1,3] hydrogen shift): broken C1–H3; formed O2–H3; Ea = 54 kcal/mol, ΔE +29 kcal/mol

CS(=O)[CH2:1]C(/N=C\CCl)=[O:2] → CS(=O)/[CH:1]=C(\N=C/CCl)[OH:2] ([1,3] hydrogen shift): broken C1–H3; formed O2–H3; Ea = 64 kcal/mol, ΔE +14 kcal/mol

CS([CH2:1]C(=O)/[N:2]=[CH:3]\CCl)=[O:4] → C[S+]1[CH:1]=C([O-])[NH:2][CH:3](CCl)[O:4]1 (rearrangement): broken C1–H5; formed N2–H5, C3–O4; Ea = 66 kcal/mol, ΔE +9 kcal/mol

CCCC(/N=[CH:2]/P(C)[CH3:3])=[O:1] → CCC/C(=N/[CH:2]1P(C)[CH2:3]1)[OH:1] (rearrangement): broken C3–H4; formed O1–H4, C2–C3; Ea = 47 kcal/mol, ΔE +10 kcal/mol

CC[CH2:1]C(=O)/[N:2]=C/P(C)C → CC/[CH:1]=C([O-])/[NH+:2]=C/P(C)C ([1,3] hydrogen shift): broken C1–H3; formed N2–H3; Ea = 60 kcal/mol, ΔE +28 kcal/mol

CP(C)/C=N/C([CH2:1][CH2:3][CH3:4])=[O:2] → CP(C)/C=N/C(=[CH2:1])[OH:2].[CH2:3]=[CH2:4] (loss of ethylene): broken C1–C3, C4–H5; formed O2–H5; Ea = 65 kcal/mol, ΔE +41 kcal/mol

CC[CH2:1]C(/N=C/P(C)C)=[O:2] → CC/[CH:1]=C(/N=C/P(C)C)[OH:2] ([1,3] hydrogen shift): broken C1–H3; formed O2–H3; Ea = 74 kcal/mol, ΔE +14 kcal/mol

c1cc[cH:4][c:3](OCC(N=[CH2:2])=[O:1])c1 → C1=C[C@@:3]23OCC(=N[CH2:2]2)[O:1][C@H:4]3C=C1 (rearrangement): formed O1–C4, C2–C3; Ea = 80 kcal/mol, ΔE +70 kcal/mol

c1ccc(OC[C:1](=[O:2])[N:3]=[CH2:4])cc1 → [N:3]#[CH:4].c1ccc(OC[C:1][OH:2])cc1 (loss of hydrogen cyanide): broken C1–N3, C4–H5; formed O2–H5; Ea = 86 kcal/mol, ΔE +62 kcal/mol

C=NC(=O)[CH2:1][O:2][c:3]1ccccc1 → C=NC(=O)[CH:1]=[O:2].c1cc[cH:3]cc1 (fragmentation): broken C1–H4, O2–C3; formed C3–H4; Ea = 109 kcal/mol, ΔE +13 kcal/mol

FC(F)CC(/N=C\[SiH3:2])=[O:1] → FC(F)C/C(=N/C=[SiH2:2])[OH:1] ([1,5] hydrogen shift): broken Si2–H3; formed O1–H3; Ea = 45 kcal/mol, ΔE +21 kcal/mol

FC(F)C[C:1](/N=C\[SiH3:3])=[O:2] → FC(F)C[CH:1]1N=C[SiH2:3][O:2]1 (rearrangement): broken Si3–H4; formed C1–H4, O2–Si3; Ea = 55 kcal/mol, ΔE -33 kcal/mol